Isomers by computed energy, kcal/mol (gas phase, no zero-point energy; best shapes found; from a machine-learned potential, ±0.6 kcal/mol)

isomer,energy
COC(=O)/C(O)=C\C=C/O,0.0
COC(=O)C(O)/C=C\C=O,2.6
COC(=O)[C@H]1O[C@@H]1/C=C\O,17.8

---

isomer,energy
O=C(O)CC(=O)/C=C/C(O)[SiH3],0.0
O=C1C=C(O)O[C@H]1C[C@@H](O)[SiH3],4.4
O=C(O)C/C(O)=C/[C@H]1[SiH2][C@@H]1O,18.7

---

isomer,energy
C=C1OC[C@H](C)[C@@H]1N,0.0
C=CC(N)C(=C)OC,21.7
C=C(OC)C1(N)CC1,24.5
C=C[C@H]1N[C@]1(C)OC,31.0
C=C[C@]1(N)C[C@H]1OC,32.3
CO[C@]12CC[C@H]1[C@H]2N,36.2

---

isomer,energy
O=C(S)/C=C\C(O)F,0.0
OC(=S)/C=C\C(O)F,2.8
O[C@]1(S)C=C[C@@H](F)O1,3.1
O=C1S[C@H]1C[C@H](O)F,4.2
O/C(S)=C\[C@H]1O[C@H]1F,27.6
OC(S)=C=CC(O)F,32.5